Computed reactions and their energies (electronic energies, gas phase; products in contact; ±0.02 eV)

product, reaction energy (eV)

O/N=C(/S)CC1C[OH+]1
C1OC1CC1=N[SH+]1.O	0.17  (loss of water)
O/[NH+]=C(/S)CC1CO1	-0.56